Calculated reaction energies (gas phase, no zero-point energy; machine-learned potential, ±0.7 kcal/mol)

C=C=C(Cl)C1=CCOC1=C

| product | reaction energy (kcal/mol) |
|---|---|
| C=C1OCC2C(=C)C(Cl)=C12 | 8.0 |
| C#C/C(Cl)=C1\CCOC1=C | 3.3 |